Lowest calculated barriers found (electronic energies, gas phase; relative to separate molecules; products apart, ions in contact; closed-shell steps only; machine-learned potential)

OCF.[CH2-][S+](C)C
  C[S+](C)C.[O-]CF   reaction energy -18.2 ± 0.5 kcal/mol   barrier -7.2 ± 0.5 kcal/mol
  C[S+](C)CCO.[F-]   reaction energy -34.8 ± 0.5 kcal/mol   barrier 41.1 ± 0.5 kcal/mol

* * *

CCOCN1OC[C@H]2N[C@H]21
  CCO/C=N\[C@@H]1N[C@@H]1CO   reaction energy -35.8 ± 0.7 kcal/mol   barrier 60.3 ± 0.7 kcal/mol
  CCOCN1CC(=N)CO1   reaction energy -12.3 ± 0.7 kcal/mol   barrier 60.8 ± 2.1 kcal/mol
  CCOCN1C=NCCO1   reaction energy -15.9 ± 0.7 kcal/mol   barrier 66.8 ± 0.7 kcal/mol
  CCOCN1OC[C-]2[NH2+]C21   reaction energy +45.6 ± 0.7 kcal/mol   barrier 73.9 ± 0.7 kcal/mol
  C=CON(C=N)COCC   reaction energy -1.7 ± 0.7 kcal/mol   barrier 77.2 ± 0.7 kcal/mol

* * *

CC/C(CO)=C(/C)N
  C=C(CC)C(C)(N)O   reaction energy -2.3 ± 0.6 kcal/mol   barrier 55.8 ± 0.6 kcal/mol
  C=C(N)C(=C)CC.O   reaction energy +9.6 ± 0.6 kcal/mol   barrier 56.8 ± 0.6 kcal/mol
  C=O.CC/C=C(/C)N   reaction energy +19.3 ± 0.6 kcal/mol   barrier 62.0 ± 0.6 kcal/mol
  C.C=C(CO)C(C)=N   reaction energy +12.4 ± 0.6 kcal/mol   barrier 69.8 ± 0.6 kcal/mol
  CCC(CO)C(C)=N   reaction energy -3.2 ± 0.6 kcal/mol   barrier 76.8 ± 0.6 kcal/mol
  CC[C@]1([C@@H](C)N)CO1   reaction energy +13.0 ± 0.6 kcal/mol   barrier 77.1 ± 0.6 kcal/mol
  C.CCC(=C=N)CO   reaction energy +26.4 ± 0.6 kcal/mol   barrier 106.6 ± 2.1 kcal/mol

* * *

C[C@H]1C[C@]1(F)OC#N
  C=C(F)C(C)N=C=O   reaction energy -34.1 ± 0.6 kcal/mol   barrier 42.1 ± 0.6 kcal/mol
  C/C=C(\F)CN=C=O   reaction energy -33.8 ± 0.6 kcal/mol   barrier 42.9 ± 0.6 kcal/mol
  CC1=C(F)C1.N=C=O   reaction energy +19.8 ± 0.6 kcal/mol   barrier 52.4 ± 0.6 kcal/mol
  CC1C=C1F.N=C=O   reaction energy +22.5 ± 0.6 kcal/mol   barrier 52.5 ± 0.6 kcal/mol
  CC(C#N)CC(=O)F   reaction energy -52.9 ± 0.6 kcal/mol   barrier 74.5 ± 0.6 kcal/mol
  CC1C=C1OC#N.F   reaction energy +43.9 ± 0.6 kcal/mol   barrier 83.8 ± 0.6 kcal/mol

* * *

Cc1ccc([CH+]CO)cc1
  Cc1ccc(CC=[OH+])cc1   reaction energy -2.8 ± 0.4 kcal/mol   barrier 18.1 ± 0.4 kcal/mol
  CC1=CC/C(=C\C=[OH+])C=C1   reaction energy +2.5 ± 0.5 kcal/mol   barrier 41.3 ± 0.5 kcal/mol
  Cc1ccc(/C=C/[OH2+])cc1   reaction energy +20.1 ± 0.4 kcal/mol   barrier 55.8 ± 0.5 kcal/mol
  C=O.[CH2+]c1ccc(C)cc1   reaction energy +16.2 ± 0.4 kcal/mol   barrier 88.9 ± 0.4 kcal/mol

* * *

COC1(SC)CNC=NO1
  COC(=O)CN/C=N\SC   reaction energy -36.7 ± 0.7 kcal/mol   barrier 60.6 ± 2.1 kcal/mol
  COC1(SC)CN[C]NO1   reaction energy +27.6 ± 0.7 kcal/mol   barrier 67.2 ± 0.7 kcal/mol
  CO.CSC1=CNC=NO1   reaction energy +22.9 ± 0.7 kcal/mol   barrier 69.9 ± 0.7 kcal/mol
  C=C(OC)SC.N=CN=O   reaction energy +51.8 ± 0.7 kcal/mol   barrier 72.1 ± 0.7 kcal/mol
  CO/C(=C\N/C=N\O)SC   reaction energy +11.8 ± 0.7 kcal/mol   barrier 72.4 ± 2.1 kcal/mol
  COC1(SC)CNC(=N)O1   reaction energy -37.3 ± 0.7 kcal/mol   barrier 78.5 ± 0.7 kcal/mol

* * *

CC1=C[C@]2(SN)C[C@H]12
  CC1=CCC(SN)=C1   reaction energy -45.6 ± 0.6 kcal/mol   barrier 23.6 ± 2.1 kcal/mol
  C=C1C=C(SN)CC1   reaction energy -44.6 ± 0.6 kcal/mol   barrier 60.6 ± 0.6 kcal/mol

* * *

CC(CPN)C(=S)CCl
  C[C@H](CP(N)Cl)[C@@H]1CS1   reaction energy -28.2 ± 0.6 kcal/mol   barrier 38.5 ± 2.1 kcal/mol
  C/C=C(\S)CCl.C=PN   reaction energy +19.7 ± 0.6 kcal/mol   barrier 38.9 ± 0.6 kcal/mol
  CC(CPN)/C(S)=C\Cl   reaction energy +4.6 ± 0.6 kcal/mol   barrier 57.0 ± 0.7 kcal/mol
  C/C(CPN)=C(\S)CCl   reaction energy 0.0 ± 0.6 kcal/mol   barrier 63.6 ± 0.6 kcal/mol
  CC(C=S)CP(N)CCl   reaction energy -3.5 ± 0.6 kcal/mol   barrier 68.5 ± 0.6 kcal/mol